Computed reactant, transition state and product (gas phase, no zero-point energy; ±2 kJ/mol)

C[C@@H](F)C(=O)[C@@H](Cl)C=O → CC(F)/C(O)=C(\Cl)C=O ([1,3] hydrogen shift)

Start (Å)
C 0.362 -1.534 1.585
C -0.352 -0.812 0.478
F -1.116 0.232 0.999
C 0.600 -0.161 -0.517
O 1.776 -0.421 -0.551
C 0.022 0.899 -1.453
Cl -1.446 0.332 -2.246
C -0.194 2.224 -0.730
O -1.156 2.923 -0.868
H 1.044 -0.862 2.100
H -0.366 -1.925 2.291
H 0.939 -2.357 1.172
H -1.037 -1.467 -0.062
H 0.780 1.069 -2.216
H 0.656 2.512 -0.086

Saddle point (Å), 242 kJ/mol above the start
C 0.425 -1.528 1.552
C -0.474 -1.006 0.456
F -1.553 -0.343 1.004
C 0.224 -0.067 -0.477
O 1.487 -0.098 -0.634
C -0.306 0.966 -1.316
Cl -1.837 0.753 -2.087
C 0.024 2.347 -0.878
O -0.576 3.327 -1.234
H 0.820 -0.705 2.142
H -0.153 -2.185 2.195
H 1.256 -2.083 1.124
H -0.869 -1.824 -0.153
H 1.138 0.696 -1.582
H 0.906 2.402 -0.215

Product (Å), +20 kJ/mol from the start
C 0.111 -1.977 0.644
C -0.674 -0.705 0.877
F -0.795 -0.488 2.237
C 0.024 0.483 0.270
O 0.974 0.964 1.091
C -0.243 0.953 -0.971
Cl -1.458 0.207 -1.941
C 0.452 2.084 -1.583
O 0.235 2.512 -2.691
H 1.115 -1.874 1.050
H -0.390 -2.806 1.139
H 0.172 -2.185 -0.422
H -1.677 -0.780 0.467
H 1.445 1.696 0.683
H 1.223 2.568 -0.953

Changing bonds at start, saddle and product (Å; atoms numbered as listed): C6–H14 1.09, 1.49, 2.48; O5–H14 2.45, 1.29, 0.96


C/C(Cl)=C(/S)CN → CC(=C=S)CN.Cl (loss of hydrogen chloride)

Start (Å)
C -0.081 0.944 -1.717
C -0.531 1.028 -0.294
Cl -1.785 2.217 -0.072
C -0.088 0.301 0.742
S -0.681 0.392 2.394
C 0.983 -0.761 0.604
N 0.484 -2.128 0.485
H 0.648 0.153 -1.864
H 0.360 1.891 -2.030
H -0.936 0.751 -2.365
H -1.791 1.097 2.153
H 1.616 -0.544 -0.252
H 1.629 -0.719 1.482
H -0.156 -2.190 -0.297
H -0.052 -2.365 1.309

Saddle point (Å), 246 kJ/mol above the start
C 0.134 1.105 -1.753
C -0.165 0.697 -0.397
Cl -2.180 2.542 0.228
C -0.205 0.167 0.755
S -0.959 0.231 2.263
C 0.955 -1.028 0.568
N 0.426 -2.291 0.881
H 0.886 0.416 -2.148
H 0.546 2.112 -1.784
H -0.749 1.042 -2.386
H -1.890 1.717 1.257
H 1.393 -1.021 -0.425
H 1.679 -0.695 1.306
H -0.168 -2.664 0.155
H -0.087 -2.263 1.755

Product (Å), +63 kJ/mol from the start
C -0.997 -0.102 -1.165
C -0.301 -0.076 0.167
Cl -0.118 3.759 0.434
C -0.888 0.387 1.239
S -1.549 0.996 2.523
C 1.135 -0.570 0.248
N 1.345 -1.953 -0.144
H -1.101 -1.128 -1.522
H -0.411 0.454 -1.898
H -1.987 0.341 -1.108
H -0.631 3.008 1.342
H 1.741 0.060 -0.406
H 1.511 -0.434 1.261
H 1.094 -2.101 -1.111
H 0.776 -2.575 0.416

Bond lengths, start to saddle to product (Å; atoms in order): C2–Cl3 1.74, 2.80, 3.85; C4–C6 1.51, 1.68, 2.45; S5–H11 1.34, 2.02, 2.51; C2–C6 2.51, 2.27, 1.52; Cl3–H11 2.49, 1.35, 1.28


C=C(F)N(C=S)CN → NC[N+]1=C(F)CC1[S-] (ring closure (ring of 4))

Start (Å)
C -2.081 -0.975 0.916
C -1.033 -0.837 0.116
F -0.793 -1.718 -0.868
N -0.074 0.172 0.134
C -0.441 1.464 0.289
S 0.569 2.745 0.394
C 1.354 -0.207 0.003
N 1.952 0.051 -1.268
H -2.212 -0.303 1.748
H -2.800 -1.756 0.732
H -1.520 1.589 0.324
H 1.885 0.356 0.766
H 1.409 -1.268 0.229
H 1.965 1.044 -1.460
H 1.464 -0.422 -2.014

Saddle point (Å), 184 kJ/mol above the start
C -1.836 -0.390 1.151
C -0.819 -1.119 0.486
F -0.750 -2.402 0.203
N 0.010 -0.254 -0.007
C -0.759 0.970 0.255
S -0.023 2.225 1.091
C 1.434 -0.332 -0.398
N 1.760 0.473 -1.524
H -1.554 0.012 2.113
H -2.872 -0.690 1.043
H -1.428 1.151 -0.580
H 2.001 0.005 0.465
H 1.641 -1.383 -0.588
H 1.603 1.451 -1.318
H 1.238 0.216 -2.349

Product (Å), +137 kJ/mol from the start
C -1.741 -0.219 1.093
C -0.708 -1.167 0.617
F -0.533 -2.447 0.788
N 0.074 -0.364 0.015
C -0.840 0.867 0.389
S -0.003 2.061 1.321
C 1.436 -0.369 -0.543
N 1.579 0.515 -1.648
H -1.731 -0.091 2.172
H -2.746 -0.371 0.706
H -1.281 1.193 -0.553
H 2.070 -0.030 0.273
H 1.684 -1.394 -0.808
H 1.404 1.469 -1.359
H 0.978 0.276 -2.422

Bond lengths, start to saddle to product (Å; atoms in order): C1–C5 3.00, 1.95, 1.58